Substituent effects on [R]C=CC(=O)OC with hydrogen bromide (addition), computed (gas phase, no zero-point energy; relative to separate molecules; lowest routes found)

R = methylsulfinyl: Br.COC(=O)/C=C/S(C)=O → COC(=O)CC(Br)S(C)=O

| R | barrier (kJ/mol) | reaction energy (kJ/mol) |
|---|---|---|
| 4-fluorophenyl | 128 ± 4 | -68 ± 4 |
| tert-butyl | 130 ± 3 | -77 ± 3 |
| isopropenyl | 132 ± 3 | -63 ± 3 |
| trimethylsilyl | 132 ± 3 | -86 ± 3 |
| ethyl | 134 ± 3 | -82 ± 3 |
| 2-oxopropyl | 139 ± 3 | -86 ± 3 |
| propynyl | 144 ± 3 | -62 ± 3 |
| 4-pyridyl | 144 ± 4 | -69 ± 4 |
| aminomethyl | 145 ± 3 | -85 ± 3 |
| chloromethyl | 146 ± 3 | -88 ± 3 |
| methylsulfinyl | 148 ± 3 | -82 ± 3 |
| H | 160 ± 2 | -85 ± 2 |
| difluoromethyl | 173 ± 3 | -87 ± 3 |
| methoxycarbonyl | 174 ± 3 | -77 ± 3 |